Calculated reaction path (gas phase, electronic energies; machine-learned potential, ±4 kJ/mol)

COCC(N)C(=O)NCCC#N → C=C=N.C=NC(=O)C(N)COC

Reactant (Å):
N -0.861 -0.042 1.910
C 0.128 0.706 1.141
C 0.524 -0.034 -0.138
O 1.243 0.487 -0.978
N 0.051 -1.291 -0.245
C 0.407 -2.110 -1.375
C -0.318 2.111 0.778
O -1.577 1.994 0.150
C -2.057 3.243 -0.292
C 1.838 -2.647 -1.273
C 1.996 -3.516 -0.108
N 2.075 -4.198 0.823
H -1.787 0.260 1.633
H -0.763 0.145 2.897
H 1.047 0.781 1.725
H -0.470 -1.645 0.542
H -0.303 -2.931 -1.445
H 0.338 -1.504 -2.276
H 0.411 2.565 0.103
H -0.406 2.725 1.683
H -2.162 3.941 0.545
H -3.031 3.075 -0.742
H -1.385 3.680 -1.033
H 2.526 -1.806 -1.190
H 2.096 -3.209 -2.170

Transition state (Å), 305 kJ/mol above it:
N -0.491 -0.347 1.937
C 0.272 0.592 1.138
C 0.472 0.099 -0.293
O 1.101 0.766 -1.085
N -0.142 -1.137 -0.602
C 0.151 -1.597 -1.804
C -0.303 1.999 1.070
O -1.599 1.901 0.526
C -2.184 3.170 0.343
C 1.980 -2.961 -1.708
C 1.701 -3.057 -0.389
N 1.205 -2.857 0.680
H -1.450 -0.362 1.612
H -0.502 -0.046 2.902
H 1.278 0.669 1.561
H 0.363 -2.089 0.433
H -0.440 -2.419 -2.179
H 0.687 -0.971 -2.508
H 0.333 2.631 0.442
H -0.347 2.430 2.079
H -2.265 3.707 1.292
H -3.178 3.014 -0.066
H -1.596 3.775 -0.353
H 2.831 -2.363 -2.001
H 1.683 -3.767 -2.360

Product (Å), at +242 kJ/mol:
N -0.453 -0.425 1.350
C 0.181 0.668 0.623
C 0.177 0.413 -0.879
O 0.766 1.141 -1.639
N -0.631 -0.660 -1.307
C -0.102 -1.487 -2.113
C -0.434 2.038 0.875
O -1.789 1.967 0.507
C -2.435 3.213 0.635
C 2.663 -3.379 -0.902
C 2.031 -2.967 0.177
N 1.512 -2.643 1.231
H -1.413 -0.511 1.039
H -0.478 -0.202 2.338
H 1.234 0.719 0.912
H 0.730 -1.971 1.204
H -0.710 -2.295 -2.506
H 0.940 -1.427 -2.419
H 0.096 2.789 0.281
H -0.337 2.298 1.938
H -2.393 3.572 1.668
H -3.471 3.071 0.346
H -1.976 3.961 -0.017
H 3.522 -2.836 -1.262
H 2.331 -4.266 -1.415

Changing bonds at start, saddle and product (Å; atoms numbered as listed): N5-H16 1.01, 1.49, 3.14; C6-C10 1.53, 2.28, 3.56; N12-H16 3.62, 1.17, 1.03